Calculated reactions, lowest barriers found (electronic energies, gas phase; products apart; closed-shell steps only; from a machine-learned potential)

reaction, barrier, reaction energy (kcal/mol)
CC(=C=C(O)CN)OF -> COC(F)=C=C(O)CN | 49.7 ± 0.6 | -66.0 ± 0.7
N[C@@H](O)[C@@]1(Cl)CNSC1 -> N.O=CC1(Cl)CNSC1 | 42.9 ± 0.6 | 13.5 ± 0.6
N[C@@H](O)[C@@]1(Cl)CNSC1 -> N=CC1(Cl)CNSC1.O | 59.6 ± 0.6 | 15.1 ± 0.6
N[C@@H](O)[C@@]1(Cl)CNSC1 -> ClC1CNSC1.NC=O | 75.2 ± 0.8 | 2.3 ± 0.6
N[C@@H]1CCC[C@@]1(N)F -> F.N=C1CCCC1N | 41.4 ± 0.6 | 15.0 ± 0.6
N[C@@H]1CCC[C@@]1(N)F -> N.NC1(F)C=CCC1 | 70.2 ± 0.6 | 15.8 ± 0.6
N[C@@H]1CCC[C@@]1(N)F -> N.NC1CCC=C1F | 75.7 ± 0.6 | 25.2 ± 0.6
N[C@@H]1CCC[C@@]1(N)F -> N=C(F)CCCCN | 102.2 ± 0.6 | 13.0 ± 0.6
COC(N)C#CCCO -> C=O.NC=C=CCCO | 45.4 ± 0.6 | 13.6 ± 0.6
COC(N)C#CCCO -> C=C=CC(N)OC.C=O | 49.9 ± 0.6 | 18.7 ± 0.6
COC(N)C#CCCO -> CO.N=CC#CCCO | 55.3 ± 0.7 | 13.9 ± 0.7
COC(N)C#CCCO -> C#CCCO.COC=N | 61.1 ± 0.6 | 9.6 ± 0.6
COC(N)C#CCCO -> C=CC#CC(N)OC.O | 68.1 ± 0.6 | 10.4 ± 0.6
COC(N)C#CCCO -> CO.NC=C=C=CCO | 68.5 ± 0.6 | 23.1 ± 0.6
COC(N)C#CCCO -> COC(N)/C=C1\CCO1 | 80.2 ± 0.7 | -7.7 ± 0.6
C=C(NC)N(C)N -> C=C([N-]C)[NH+](C)N | 49.3 ± 0.5 | 32.5 ± 0.5
C=C(NC)N(C)N -> C/N=C(/C)N(C)N | 56.0 ± 0.5 | -2.4 ± 0.5
C=C(NC)N(C)N -> C=NC(=C)NC.N | 73.7 ± 0.5 | -8.2 ± 0.5
CC(=N)C1(NO)CSC1 -> CC1(N)N(O)C12CSC2 | 48.6 ± 0.6 | 12.0 ± 0.6
CC(=N)C1(NO)CSC1 -> C=[S+]C/C(NO)=C(\C)[NH-] | 49.1 ± 2.1 | 45.9 ± 2.1
CC(=N)C1(NO)CSC1 -> CC1=[NH+]CC1(C[S-])NO | 57.2 ± 0.6 | 44.0 ± 0.6
CC(=N)C1(NO)CSC1 -> C=C(NO)C(C)=N.C=S | 63.2 ± 2.1 | 24.8 ± 0.6
CC(=N)C1(NO)CSC1 -> CC(=N)C1(O)CSCN1 | 72.0 ± 0.7 | -49.0 ± 0.6
CCN(C=N)C(=O)C#N -> C#N.CC/N=C(/O)C#N | 41.3 ± 0.6 | 24.3 ± 0.6
CCN(C=N)C(=O)C#N -> C#N.CC/N=C(\O)C#N | 58.3 ± 0.6 | 28.4 ± 0.6
CCN(C=N)C(=O)C#N -> CCN1C=NC(=N)C1=O | 65.5 ± 0.6 | -5.9 ± 0.6
CCN(C=N)C(=O)C#N -> C/C=N/C=N.N=C=C=O | 83.1 ± 0.6 | 76.7 ± 0.7
CCN(C=N)C(=O)C#N -> C=C.N#CC(=O)NC=N | 90.2 ± 0.6 | 27.7 ± 0.6
CCN(C=N)C(=O)C#N -> N=CN1CCC(=N)C1=O | 101.9 ± 0.7 | -5.4 ± 0.6
CCC1C(F)=CN1C -> CC/C=C(F)/C=N/C | 28.2 ± 0.6 | -21.5 ± 0.6